Loss of propene: 6 computed examples (gas phase, no zero-point energy; products apart; closed-shell steps only)

(reaction energy, barrier; eV)
- C=CCSCOc1ccccc1 → C=CC.S=COc1ccccc1: 0.52 ± 0.04, 1.74 ± 0.04
- C=CCSCCOC → C=CC.COCC=S: 0.95 ± 0.02, 1.85 ± 0.02
- CCCN/C(N)=C/O → C=CC.N=C(N)CO: 0.31 ± 0.02, 2.28 ± 0.03
- C=CCC(N)CN → C=CC.N=CCN: 0.83 ± 0.02, 2.33 ± 0.02
- CCCSCS(C)(=O)=O → C=CC.CS(=O)(=O)CS: 1.03 ± 0.03, 3.29 ± 0.03
- CCCSC[Si](C)(C)C → C=CC.C[Si](C)(C)CS: 1.01 ± 0.03, 3.36 ± 0.09